Retro-[4+2] cycloaddition: 6 computed examples (electronic energies, gas phase; products apart; closed-shell steps only; from a machine-learned potential, ±2 kJ/mol)

(reaction energy, barrier; kJ/mol)
CC1=C=NC(F)CO1>>C=CF.CC(=O)C#N  -122  112
O=C1OCC=C=C1Cl>>C=CC#CCl.O=C=O  -112  115
O=C=C1N=C=NCS1>>C=S.N#CN=C=C=O  125  119
CC1=CN(C)N=CO1>>C#N.C/N=C/C(C)=O  -37  156
CC1=NCC=C(O)C1>>C=CC(=C)O.CC#N  89  219
CC1=CCC=C(F)N1C>>C#CF.C=C/C(C)=N/C  309  396